[1,6] hydrogen shift: 7 computed examples (electronic energies, gas phase; closed-shell steps only; from a machine-learned potential)

reaction energy, barrier in kJ/mol
C#CN(CF)/C(S)=C/C | C=[C-]/[N+](CF)=C(/S)C=C | 110 ± 3 | 237 ± 3
N=NC(O)=C=CN | [NH-]C=C=C(O)N=[NH2+] | 143 ± 9 | 162 ± 2
CSCC(=O)C(=O)C[N+](=O)[O-] | C/[S+]=C/C(=O)C(=O)CN([O-])O | 181 ± 9 | 233 ± 9
C#CP/C(O)=C/C | C=C=[PH]=C(O)C=C | 158 ± 2 | 208 ± 2
CC(C)(SS)N(C#CF)C=O | CC(C)(S[S-])[N+](=C=CF)C=O | 46 ± 9 | 118 ± 4
CC(C)=NN=C=N | C=C(C)/N=N/[C]N | 133 ± 2 | 264 ± 2
CCCC(=O)C(=O)C[N+](=O)[O-] | CC/C=C(\[O-])C(=O)C[N+](=O)O | 211 ± 9 | 253 ± 9